Calculated reaction energies (electronic energies, gas phase; reactants and products apart; closed-shell steps only; machine-learned potential)

Reactant: C[C@@H]1[C@H]2CCO[C@]1(C)C2
Product: C=C[C@H]1CCO[C@H](C)C1
Reaction energy: -5.6 ± 0.4 kcal/mol

---

Reactant: C=C1C=C(C)N1.NCCC(=S)S
Product: C=C1CC(C)(SC(=S)CCN)N1
Reaction energy: -31.6 ± 0.8 kcal/mol

Reactant: C=C1C=C(C)N1.NCCC(=S)S
Product: C[C@@]12C=C(C[C@](S)(CCN)S1)N2
Reaction energy: 6.3 ± 0.8 kcal/mol

Reactant: C=C1C=C(C)N1.NCCC(=S)S
Product: C=C1CC(C)(S/C(S)=C/CN)N1
Reaction energy: -20.7 ± 0.8 kcal/mol

---

Reactant: COC(=O)C/C(OO)=[O+]/[Al-]([Cl])([Cl])[Cl]
Product: COC(=O)/C=C(\OO)[OH+][Al-]([Cl])([Cl])[Cl]
Reaction energy: 27.1 ± 0.9 kcal/mol

Reactant: COC(=O)C/C(OO)=[O+]/[Al-]([Cl])([Cl])[Cl]
Product: COC(=O)C=C=[O+][Al-]([Cl])([Cl])[Cl].OO
Reaction energy: 51.3 ± 0.9 kcal/mol

Reactant: COC(=O)C/C(OO)=[O+]/[Al-]([Cl])([Cl])[Cl]
Product: COC1=CC(OO)([OH+][Al-]([Cl])([Cl])[Cl])O1
Reaction energy: 59.0 ± 0.9 kcal/mol

---

Reactant: C=COC(F)C(C)C
Product: CC(C)=CF.CC=O
Reaction energy: 12.7 ± 0.6 kcal/mol

Reactant: C=COC(F)C(C)C
Product: C[C@@H]1O[C@H](F)C1(C)C
Reaction energy: -2.6 ± 0.6 kcal/mol

Reactant: C=COC(F)C(C)C
Product: C=CC(C)C.O=CF
Reaction energy: 3.1 ± 0.6 kcal/mol